Loss of hydrogen bromide: 10 computed examples (gas phase, no zero-point energy; products apart; closed-shell steps only; machine-learned potential, ±0.7 kcal/mol)

reaction energy in kcal/mol
N#CO[C@@H](CO)[C@H](N)Br>>Br.N#COC(C=N)CO  22.3
C[C@@]1(Br)N=CO[C@@H](Cl)O1>>Br.C=C1N=COC(Cl)O1  18.6
BrC1CCOC2=C1C2>>Br.C1=CC2=C(C2)OC1  19.2
C=C(Br)NC1CCN=N1>>Br.C#CNC1CCN=N1  36.8
CC[C@@H](C)[C@](Br)(C=S)CC>>Br.CC/C(C)=C(\C=S)CC  13.0
CC[C@@](C)(Br)[C@@]1(C)CS1>>Br.C=C(CC)C1(C)CS1  22.1
CC[C@@](C)(Br)[C@@]1(C)CS1>>Br.C/C=C(/C)C1(C)CS1  20.1
CC[C@@H](C)[C@](Br)(C=S)CC>>Br.CCC(=C=S)C(C)CC  18.8
C=C(O)C1(Br)CC1>>Br.C=C(O)C1=CC1  41.0
CC(=O)C/C(CF)=C(\C)Br>>Br.C=C=C(CF)CC(C)=O  31.9